Lowest calculated barriers found (gas phase, electronic energies; relative to separate molecules; ±0.6 kcal/mol)

Reactant: C#CCl.N/C(F)=C\S
Product: C=C(Cl)C(N)(F)C=S
Barrier: 20.8 kcal/mol
Reaction energy: -41.2 kcal/mol

Reactant: C#CCl.N/C(F)=C\S
Product: NC(F)(C=S)/C=C/Cl
Barrier: 21.8 kcal/mol
Reaction energy: -43.2 kcal/mol

Reactant: C#CCl.N/C(F)=C\S
Product: N=C(F)C(S)/C=C/Cl
Barrier: 30.0 kcal/mol
Reaction energy: -49.3 kcal/mol

Reactant: C#CCl.N/C(F)=C\S
Product: C=C(Cl)C(S)C(=N)F
Barrier: 33.4 kcal/mol
Reaction energy: -49.6 kcal/mol

---

Reactant: CPC1=CCC=C1
Product: CPC1=CC=CC1
Barrier: 28.7 kcal/mol
Reaction energy: 0.0 kcal/mol

Reactant: CPC1=CCC=C1
Product: C/P=C1\C=CCC1
Barrier: 61.5 kcal/mol
Reaction energy: -0.7 kcal/mol

Reactant: CPC1=CCC=C1
Product: CP1C2=CCCC21
Barrier: 80.2 kcal/mol
Reaction energy: 29.1 kcal/mol

---

Reactant: S=C1CC2NOC=C12
Product: O=C[C@@]12N[C@@H]1CC2=S
Barrier: 14.6 kcal/mol
Reaction energy: -32.9 kcal/mol

Reactant: S=C1CC2NOC=C12
Product: O=CC1=C(S)CC=N1
Barrier: 73.9 kcal/mol
Reaction energy: -74.2 kcal/mol